Lowest calculated barriers found (gas phase, no zero-point energy; products apart; ±0.6 kcal/mol)

C/C=C(\Cl)CNCC

| product | barrier (kcal/mol) | reaction energy (kcal/mol) | kind |
|---|---|---|---|
| C=C(Cl)CC.CC=N | 49 | +13 |  |
| C/C=C(\CCl)NCC | 63 | -3 |  |
| CC=C=CNCC.Cl | 71 | +30 | loss of hydrogen chloride |
| C/C=C(\Cl)CN.C=C | 75 | +21 | loss of ethylene |
| C/C=C1\CCNC1.Cl | 82 | +5 | loss of hydrogen chloride |